Isomers by computed energy, eV (gas phase, no zero-point energy; best shapes found; machine-learned potential, ±0.02 eV)

C#CC1=C([O-])OC(=O)C1CC#N < C#CC1(CC#N)C=C([O-])OC1=O < C#C/C(=C/C(=O)[O-])C(=O)CC#N
0.00, 0.52, 0.70

CC=C1CCNNCC1 < CCC12CCNN1CC2 < CCC12C[CH-]N1[NH2+]CC2 < CCC12[CH-]C[NH2+]N1CC2
0.00, 0.03, 2.95, 3.12

C=C/C=N/C(=O)S < C=C/C=N\C(=O)S < OC(=S)N1C=CC1 < O=C(S)N1C=CC1
0.00, 0.07, 0.62, 0.63

C[C@H]1NC(=O)[C@H]1O < CC(=N)C(O)C=O < CC(N)C(=O)C=O < C[C@H]1N[C@]1(O)C=O < C[C@H]1N2[C@H](O)[C@]12O
0.00, 0.21, 0.25, 0.83, 1.98